Reactions found by calculation (gas phase, electronic energies; products apart)

C[C:1](C(Cl)[SH:3])=[S:2] → C[C@:1]1([SH:2])[C@@H](Cl)[S:3]1 (rearrangement): broken S3-H4; formed C1-S3, S2-H4; barrier 31.2 ± 0.4 kcal/mol, ΔE +1.2 ± 0.4 kcal/mol

CC(=S)[CH:1]([SH:2])[Cl:3] → CC(=S)[CH:1]=[S:2].[ClH:3] (loss of hydrogen chloride): broken C1-Cl3, S2-H4; formed Cl3-H4; barrier 43.0 ± 0.4 kcal/mol, ΔE +12.1 ± 0.4 kcal/mol

CC(=[S:1])[CH:2](S)Cl → C/C([SH:1])=[C:2](/S)Cl ([1,3] hydrogen shift): broken C2-H3; formed S1-H3; barrier 56.4 ± 0.4 kcal/mol, ΔE +0.4 ± 0.4 kcal/mol

CC(=[S:1])[CH:2](Cl)[SH:3] → C/C([S:1][SH:3])=[CH:2]\Cl ([1,3] shift of a group): broken C2-S3; formed S1-S3; barrier 57.3 ± 2.0 kcal/mol, ΔE -4.5 ± 0.4 kcal/mol

C[C:1](=S)[CH:2](Cl)[SH:3] → C[CH:1]=S.Cl[CH:2]=[S:3] (fragmentation): broken C1-C2, S3-H4; formed C1-H4; barrier 82.8 ± 0.4 kcal/mol, ΔE +23.7 ± 0.4 kcal/mol

* * *

C=C(C)C([NH2:1])=[S:2] → C=C(C)C(=[NH:1])[SH:2] ([1,3] hydrogen shift): broken N1-H3; formed S2-H3; barrier 37.8 ± 0.4 kcal/mol, ΔE +10.4 ± 0.4 kcal/mol

CC(C(=S)[NH2:2])=[CH2:1] → CC1=C([S-])[NH2+:2][CH2:1]1 (ring closure (ring of 4)): formed C1-N2; barrier 59.7 ± 0.4 kcal/mol, ΔE +38.0 ± 0.4 kcal/mol

C[C:2](C([NH2:3])=[S:4])=[CH2:1] → C[C:2]1([CH3:1])C(=[NH:3])[S:4]1 (rearrangement): broken N3-H5; formed C1-H5, C2-S4; barrier 60.9 ± 0.4 kcal/mol, ΔE +13.7 ± 0.4 kcal/mol

N[C:3](C(=[CH2:1])[CH3:2])=[S:4] → N[C:3]1([SH:4])C(=[CH2:2])[CH2:1]1 (rearrangement): broken C2-H5; formed C1-C3, S4-H5; barrier 67.0 ± 2.0 kcal/mol, ΔE +40.5 ± 0.4 kcal/mol